Computed reactions, easiest found (gas phase, no zero-point energy; products apart; closed-shell steps only)

{
 "reactant": "CC1=NC(C)CSN1N",
 "reactions_kcal_mol": [
  {
   "product": "C=C1NC(C)CSN1N",
   "barrier": 62.2,
   "reaction_energy": 11.5,
   "error": 0.6,
   "type": "[1,3] hydrogen shift"
  }
 ]
}


{
 "reactant": "NOC(N)/C(Cl)=C\\O",
 "reactions_kcal_mol": [
  {
   "product": "N/C=C(\\Cl)C=O.NO",
   "barrier": 27.7,
   "reaction_energy": 4.2,
   "error": 0.6
  },
  {
   "product": "N.NO/C=C(\\Cl)C=O",
   "barrier": 27.9,
   "reaction_energy": 11.2,
   "error": 0.6,
   "type": "loss of ammonia"
  },
  {
   "product": "N=C/C(Cl)=C\\O.[NH3+][O-]",
   "barrier": 29.5,
   "reaction_energy": 34.8,
   "error": 0.6
  },
  {
   "product": "N.NO/C=C(/Cl)C=O",
   "barrier": 31.0,
   "reaction_energy": 14.6,
   "error": 0.6,
   "type": "loss of ammonia"
  }
 ]
}


{
 "reactant": "OC[C@]1(Cl)NN[C@@]1(O)F",
 "reactions_kcal_mol": [
  {
   "product": "NNC(Cl)(CO)C(=O)F",
   "barrier": 38.2,
   "reaction_energy": -18.6,
   "error": 0.7
  },
  {
   "product": "[O-][C@@]1(F)N[NH2+][C@@]1(Cl)CO",
   "barrier": 43.9,
   "reaction_energy": 17.6,
   "error": 0.6,
   "type": "[1,4] hydrogen shift"
  },
  {
   "product": "C=C(Cl)NNC(=O)F.O",
   "barrier": 58.4,
   "reaction_energy": -15.3,
   "error": 0.7,
   "type": "loss of water"
  }
 ]
}


{
 "reactant": "C=C(Cl)[C@H](CN)[C@H](C)N",
 "reactions_kcal_mol": [
  {
   "product": "C/C(Cl)=C/CN.CC=N",
   "barrier": 46.5,
   "reaction_energy": 15.1,
   "error": 0.6
  },
  {
   "product": "C/C(Cl)=C/C(C)N.C=N",
   "barrier": 51.1,
   "reaction_energy": 18.3,
   "error": 0.6
  },
  {
   "product": "C/C(Cl)=C\\CN.CC=N",
   "barrier": 52.0,
   "reaction_energy": 16.3,
   "error": 0.6
  },
  {
   "product": "C/C(Cl)=C/CN.C=CN",
   "barrier": 59.0,
   "reaction_energy": 18.1,
   "error": 0.6
  },
  {
   "product": "C=C=C(CN)C(C)N.Cl",
   "barrier": 67.5,
   "reaction_energy": 27.3,
   "error": 0.6,
   "type": "loss of hydrogen chloride"
  },
  {
   "product": "C#C[C@H](CN)[C@H](C)N.Cl",
   "barrier": 70.5,
   "reaction_energy": 27.6,
   "error": 0.7,
   "type": "loss of hydrogen chloride"
  },
  {
   "product": "C.C=C(Cl)C(C=N)CN",
   "barrier": 85.0,
   "reaction_energy": 14.6,
   "error": 2.1,
   "type": "loss of methane"
  },
  {
   "product": "C=C(Cl)CCN.CC=N",
   "barrier": 98.9,
   "reaction_energy": 17.2,
   "error": 0.6
  }
 ]
}


{
 "reactant": "CCC(F)(CO)OC",
 "reactions_kcal_mol": [
  {
   "product": "C/C=C(/CO)OC.F",
   "barrier": 48.9,
   "reaction_energy": 22.9,
   "error": 0.6,
   "type": "loss of hydrogen fluoride"
  },
  {
   "product": "CC/C(=C\\O)OC.F",
   "barrier": 55.7,
   "reaction_energy": 21.4,
   "error": 0.6,
   "type": "loss of hydrogen fluoride"
  },
  {
   "product": "CC/C(F)=C/O.CO",
   "barrier": 81.8,
   "reaction_energy": 23.6,
   "error": 0.6,
   "type": "loss of methanol"
  },
  {
   "product": "CCC(F)(C=O)OC.[H][H]",
   "barrier": 94.5,
   "reaction_energy": 29.8,
   "error": 0.6,
   "type": "loss of hydrogen"
  }
 ]
}


{
 "reactant": "CC1=CC(C)N=C1C#N",
 "reactions_kcal_mol": [
  {
   "product": "CC1=NC(C#N)=C(C)C1",
   "barrier": 26.6,
   "reaction_energy": -3.9,
   "error": 0.6,
   "type": "[1,5] hydrogen shift"
  },
  {
   "product": "Cc1cc(C)c(C#N)[nH]1",
   "barrier": 31.4,
   "reaction_energy": -18.5,
   "error": 0.6,
   "type": "[1,5] hydrogen shift"
  },
  {
   "product": "CC1=C(C#N)N=CC1C",
   "barrier": 42.2,
   "reaction_energy": 1.2,
   "error": 0.6,
   "type": "[1,5] shift of a group"
  }
 ]
}